Isomers by computed energy, kJ/mol (electronic energies, gas phase; best shapes found; ±3 kJ/mol)

O=COCC(=O)Br < O=C1COC(Br)O1 < O=CCOC(=O)Br < OC1=COC(Br)O1
0, 5, 33, 115

CC(O)=C=C(C)C1CCC=N1 < C=C\C=N/C=C(C)\C=C(/C)O < C=CC/N=C\C(C)=C=C(C)O
0, 1, 98

CC[C@H]1C[C@@]1(F)C(=O)Cl < C/C=C/C/C(F)=C(\O)Cl < C/C=C\C/C(F)=C(\O)Cl
0, 58, 60

OC(O)Cc1cccs1 < O[C@H]1C[C@H]2SC=C[C@@H]2O1 < OC1(O)CC12C=CCS2
0, 107, 135

C#CCC(O)(O)c1ccc(Cl)cc1 < C=C=CC1C=C(Cl)C=CC1=C(O)O < OC1(O)C=C=C[C@H]2C=C(Cl)C=C[C@@H]21 < OC1(O)CC2=C[C@H]3C=C1[C@@H]2C=C3Cl
0, 112, 192, 213

CC1NCC(=N)N1 < CNC(C)NC#N < CNC(C)N=C=N < CNC1CN[C]N1 < C[NH2+]C(C)N=C=[N-]
0, 55, 68, 132, 173

C=C(S)C#CCC < C=C1S/C1=C/CC < CC=C=C=C(C)S < CC(S)=C=C1CC1
0, 4, 23, 74

CC(=O)OC(N)/C=C(/N)N=N < CC(=O)O[C@H](N)[C@H]1NN=C1N < CC(=O)O[C@H](N)[C@H]1NNC1=N ≈ CC(=O)OC(N)CNN=C=N < C[C@]1(O)O[C@H](N)[C@H]2N=N[C@]21N < CC(=O)O[C@H](N)[C@H]1N2N[C@@]12N
0, 21, 26, 26, 69, 145

NCO[SiH](F)C=O < O[C@H]1NOC[Si@@H]1F < NOC[SiH](F)C=O < NOC/[Si](F)=C\O
0, 258, 293, 429

CC(C)=C/C(O)=C/O[SiH3] < CC(C)=CC(=O)C(O)[SiH3] < CC(C)=C[C@]1(O)O[C@H]1[SiH3]
0, 54, 154